Calculated reaction energies (gas phase, no zero-point energy; products apart; closed-shell steps only; from a machine-learned potential, ±0.02 eV)

{
 "reactant": "CNNC(F)C(=O)Br",
 "reactions_ev": [
  {
   "product": "CNNC(F)Br.[C-]#[O+]",
   "reaction_energy": 0.31,
   "type": "loss of carbon monoxide"
  },
  {
   "product": "CN.N=C(F)C(=O)Br",
   "reaction_energy": -0.21,
   "type": "loss of methylamine"
  },
  {
   "product": "Br.CNNC(F)=C=O",
   "reaction_energy": 2.09,
   "type": "loss of hydrogen bromide"
  },
  {
   "product": "C=N.NC(F)C(=O)Br",
   "reaction_energy": -0.24
  },
  {
   "product": "CNN/C(F)=C(\\O)Br",
   "reaction_energy": 0.93,
   "type": "[1,3] hydrogen shift"
  }
 ]
}